Dissociation: 8 computed examples (gas phase, electronic energies; closed-shell steps only)

barrier in kcal/mol
- CCC1(C)CSC=NN(Cl)C1 → CCC1(C)CN=NC=[S+]C1.[Cl-]: 47.7 ± 2.1
- COC(=O)C(N)/C=C(/C)[O-] → CC(=O)/C=C\N.CO[C-]=O: 35.1 ± 0.7
- C=NC(F)(/N=C/C)ON → C=NC(F)=[N+]=CC.N[O-]: 46.9 ± 2.1
- C/C(Br)=C(/S)OCS → C/C(Br)=C(\[O-])S.C=[SH+]: 51.2 ± 2.1
- CCC(N)(NN)SCl → CC/C(N)=[NH+]\N.[S-]Cl: 19.8 ± 0.6
- CN[C@@]1(Br)C[C@@]1(C)O → C/[NH+]=C1\CC1(C)O.[Br-]: 29.5 ± 0.6
- CSC(C)(CF)ON → C/[S+]=C(/C)CF.N[O-]: 52.7 ± 2.1
- CCC(OC)N(C)[SiH2]Cl → CC/C=[N+](\C)[SiH2]Cl.C[O-]: 89.2 ± 2.2